Computed activation energies (gas phase, electronic energies; relative to separate molecules; closed-shell steps only; machine-learned potential)

Start: CC1CN1/C(F)=C(\N)Cl
- C=CC/N=C(\F)C(N)Cl: Ea = 34.7 ± 0.7 kcal/mol
- CC1CN=C(F)[C-](Cl)[NH2+]1: Ea = 45.8 ± 2.1 kcal/mol  ([1,4] shift of a group)
- CC1C[NH2+][C-](Cl)C(F)=N1: Ea = 50.4 ± 2.1 kcal/mol  ([1,4] shift of a group)
- CC(C)/N=C(\F)C(=N)Cl: Ea = 60.8 ± 0.6 kcal/mol
- CCC/N=C(\F)C(=N)Cl: Ea = 60.9 ± 0.6 kcal/mol

---

Start: CC1=C=CCS/C1=N/C(N)O
- CC1=C=CCS/C1=N/C=N.O: Ea = 49.9 ± 0.8 kcal/mol  (loss of water)
- CC1=C=CCSC1=N.N=CO: Ea = 54.6 ± 0.8 kcal/mol

---

Start: C=C(N)C(N)C=O
- N=C1C[C@H](O)[C@@H]1N: Ea = 51.5 ± 0.5 kcal/mol
- CC(N)(C=N)C=O: Ea = 62.4 ± 0.5 kcal/mol
- CC(=N)C(N)C=O: Ea = 66.4 ± 0.5 kcal/mol  ([1,3] hydrogen shift)
- C=C(N)/C(N)=C\O: Ea = 74.5 ± 0.5 kcal/mol  ([1,3] hydrogen shift)

---

Start: CC(=O)NC(O)/C=C/C(=O)S(C)=O
- CC(=N)O.CS(=O)C(=O)/C=C/C=O: Ea = 27.8 ± 0.9 kcal/mol
- CC(=O)/N=C/C=C/C(=O)S(C)=O.O: Ea = 60.3 ± 0.9 kcal/mol  (loss of water)

---

Start: C=C1ON(C)/C1=C\C.N=C=N/C=N/N
- C=C1ON(C)C1(CC)C(=N)N=C=NN: Ea = 42.9 ± 1.0 kcal/mol  (addition)

---

Start: O=C(/C=C/[C@H](O)[C@H]1CO1)CO
- O=CCC(O)/C=C/C(=O)CO: Ea = 63.9 ± 2.0 kcal/mol
- O=C(/C=C/C(O)=C/CO)CO: Ea = 64.5 ± 0.4 kcal/mol
- CC(=O)C(O)/C=C/C(=O)CO: Ea = 64.6 ± 2.1 kcal/mol
- O=C(CO)C[C@H]1O[C@@H]1[C@H]1CO1: Ea = 69.8 ± 0.4 kcal/mol
- C=O.O=C/C=C/[C@H](O)[C@H]1CO1: Ea = 104.8 ± 0.5 kcal/mol  (loss of formaldehyde)